Calculated start, saddle point and product (gas phase, electronic energies; ±2 kJ/mol)

C[C@@H](O)[C@H](O)CN(C)C → CC(O)/C=C/N(C)C.O (loss of water)

Start (Å)
C -1.314 -0.037 1.556
O -1.761 -1.382 1.501
C -0.596 0.327 0.259
O -1.498 0.167 -0.843
C 0.606 -0.571 0.007
C -2.462 0.907 1.869
N 1.696 0.113 -0.672
C 1.338 0.493 -2.030
C 2.866 -0.746 -0.703
H -0.587 0.003 2.369
H -2.187 -1.488 0.644
H -0.247 1.361 0.318
H -2.133 0.886 -0.819
H 0.265 -1.458 -0.551
H 0.988 -0.921 0.967
H -2.110 1.936 1.958
H -2.932 0.617 2.806
H -3.227 0.863 1.092
H 2.180 1.010 -2.486
H 1.084 -0.380 -2.649
H 0.480 1.159 -2.024
H 3.695 -0.216 -1.169
H 2.687 -1.673 -1.271
H 3.153 -1.017 0.312

Saddle point (Å), 291 kJ/mol above the start
C -1.237 0.158 1.723
O -1.451 -1.229 1.816
C -0.349 0.476 0.554
O -1.475 -0.708 -0.828
C 0.747 -0.340 0.221
C -2.536 0.939 1.688
N 1.866 0.135 -0.546
C 1.485 0.927 -1.705
C 2.700 -0.986 -0.952
H -0.670 0.447 2.616
H -1.711 -1.470 0.908
H -0.510 1.417 0.046
H -2.220 -0.810 -1.438
H -0.082 -0.933 -0.506
H 1.026 -1.061 0.985
H -2.347 2.014 1.691
H -3.134 0.687 2.561
H -3.093 0.680 0.789
H 2.388 1.219 -2.237
H 0.829 0.374 -2.391
H 0.974 1.837 -1.398
H 3.597 -0.605 -1.436
H 2.186 -1.663 -1.648
H 2.999 -1.555 -0.073

Product (Å), 8 kJ/mol from the start
C -1.154 0.324 1.759
O -1.132 -1.059 2.074
C -0.182 0.683 0.659
O -1.780 -1.758 -0.724
C 0.874 -0.089 0.348
C -2.561 0.791 1.422
N 1.889 0.201 -0.547
C 1.720 1.380 -1.361
C 2.431 -0.940 -1.259
H -0.839 0.816 2.682
H -1.496 -1.530 1.313
H -0.331 1.643 0.180
H -1.398 -2.492 -1.207
H -1.105 -1.067 -0.738
H 0.993 -1.034 0.865
H -2.578 1.868 1.249
H -3.235 0.560 2.245
H -2.924 0.293 0.523
H 2.605 1.517 -1.978
H 0.840 1.309 -2.016
H 1.602 2.256 -0.726
H 3.393 -0.676 -1.694
H 1.770 -1.282 -2.066
H 2.580 -1.761 -0.562

Changing bonds at start, saddle and product (Å; atoms numbered as listed): C3-O4 1.43, 2.14, 3.23; C5-H14 1.10, 1.25, 2.46; O4-H14 2.41, 1.45, 0.97


CN(N)CC(C)(C)O → C=C(C)CN(C)N.O (loss of water)

Start (Å)
C -2.126 -0.247 1.554
N -1.329 0.039 0.370
N -1.731 1.270 -0.237
C 0.099 0.103 0.677
C 0.960 -0.403 -0.481
C 0.915 0.508 -1.701
C 2.388 -0.576 -0.003
O 0.489 -1.700 -0.833
H -3.175 -0.305 1.271
H -2.012 0.530 2.324
H -1.824 -1.204 1.973
H -2.608 1.099 -0.712
H -1.918 1.960 0.492
H 0.391 1.119 0.971
H 0.280 -0.562 1.523
H 1.558 0.093 -2.474
H -0.099 0.590 -2.084
H 1.259 1.512 -1.453
H 2.998 -0.983 -0.809
H 2.427 -1.265 0.838
H 2.810 0.382 0.301
H -0.472 -1.614 -0.869

Saddle point (Å), 301 kJ/mol above the start
C -2.198 -0.380 1.388
N -1.336 -0.022 0.270
N -1.792 1.170 -0.371
C 0.038 0.167 0.720
C 1.105 0.035 -0.344
C 1.044 0.692 -1.604
C 2.454 -0.327 0.204
O 0.603 -1.644 -1.081
H -3.209 -0.533 1.020
H -2.218 0.406 2.158
H -1.848 -1.306 1.841
H -2.565 0.912 -0.969
H -2.154 1.815 0.332
H 0.165 1.153 1.192
H 0.230 -0.589 1.480
H 0.729 -0.656 -1.854
H 0.206 1.342 -1.798
H 1.993 0.955 -2.053
H 3.131 -0.580 -0.607
H 2.398 -1.165 0.895
H 2.858 0.541 0.729
H -0.352 -1.642 -0.913

Product (Å), 45 kJ/mol from the start
C -2.023 -0.542 1.179
N -1.127 0.051 0.193
N -1.592 1.336 -0.227
C 0.212 0.202 0.743
C 1.300 0.447 -0.265
C 1.101 0.468 -1.581
C 2.655 0.649 0.349
O -0.872 -2.477 -1.174
H -3.016 -0.632 0.746
H -2.085 0.071 2.089
H -1.668 -1.537 1.439
H -2.352 1.183 -0.877
H -1.981 1.829 0.577
H 0.230 1.005 1.496
H 0.448 -0.725 1.274
H -0.068 -2.527 -1.691
H 0.117 0.349 -2.006
H 1.929 0.629 -2.257
H 3.420 0.759 -0.415
H 2.924 -0.195 0.988
H 2.664 1.542 0.976
H -0.935 -1.542 -0.919

Changing bonds at start, saddle and product (Å; atoms numbered as listed): C5-O8 1.42, 1.90, 3.75; C6-H16 1.09, 1.41, 3.22; O8-H16 2.66, 1.26, 0.96